Calculated reaction path (electronic energies, gas phase; from a machine-learned potential, ±0.03 eV)

C=C([O-])/C(CN)=[NH+]\C → CNC1(CN)CC1=O (ring closure (ring of 3))

Reactant (Å):
C 0.007 -0.842 2.410
C -0.590 -0.285 1.340
O -1.685 0.360 1.115
C -0.092 -0.228 -0.043
C -0.709 -1.115 -1.086
N -0.755 -0.431 -2.375
N 0.729 0.690 -0.467
C 1.429 1.638 0.384
H 0.972 -1.312 2.291
H -0.466 -0.830 3.381
H -0.064 -1.992 -1.177
H -1.675 -1.439 -0.702
H -1.569 0.169 -2.410
H -0.837 -1.096 -3.130
H 0.758 0.794 -1.476
H 0.868 1.763 1.305
H 1.503 2.588 -0.138
H 2.427 1.276 0.619

Transition state (Å), 0.70 eV above it:
C 0.146 -0.795 1.814
C -0.903 0.052 1.341
O -2.074 0.227 1.617
C -0.197 -0.136 0.074
C -0.804 -1.100 -0.925
N -0.798 -0.529 -2.269
N 0.782 0.682 -0.410
C 1.452 1.657 0.413
H 1.151 -0.419 1.915
H -0.098 -1.721 2.322
H -0.189 -1.999 -0.950
H -1.792 -1.380 -0.551
H -1.401 0.283 -2.307
H -1.170 -1.203 -2.924
H 1.291 0.313 -1.198
H 0.718 2.143 1.054
H 1.912 2.407 -0.226
H 2.227 1.227 1.053

Product (Å), at 0.39 eV:
C 0.039 -0.744 1.560
C -1.013 0.207 1.147
O -1.925 0.897 1.504
C -0.089 -0.188 0.074
C -0.599 -1.240 -0.884
N -1.069 -0.637 -2.125
N 0.809 0.751 -0.514
C 1.476 1.658 0.403
H 0.810 -0.334 2.199
H -0.183 -1.792 1.715
H 0.227 -1.919 -1.117
H -1.360 -1.829 -0.360
H -1.656 0.162 -1.924
H -1.627 -1.300 -2.645
H 1.473 0.269 -1.104
H 0.730 2.231 0.953
H 2.076 2.358 -0.172
H 2.130 1.161 1.130

Bond lengths, start to saddle to product (Å; atoms in order): C1-C4 2.53, 1.89, 1.59


C=CC(=C)N(C)C#N → CN(C#N)C1=CCC1 (ring closure (ring of 4))

Reactant (Å):
C 1.968 1.150 0.952
C 1.006 1.050 0.034
C 0.408 -0.228 -0.379
C 1.122 -1.337 -0.603
N -0.995 -0.166 -0.613
C -1.845 0.496 0.380
C -1.559 -1.203 -1.246
N -2.069 -2.081 -1.811
H 2.416 2.104 1.188
H 2.326 0.279 1.484
H 0.634 1.939 -0.462
H 0.652 -2.263 -0.900
H 2.197 -1.297 -0.533
H -1.921 -0.095 1.294
H -1.419 1.465 0.618
H -2.833 0.635 -0.047

Transition state (Å), 1.79 eV above it:
C 2.069 0.513 0.936
C 0.902 1.089 0.356
C 0.299 0.016 -0.254
C 1.301 -0.983 -0.414
N -1.053 -0.152 -0.576
C -2.071 0.649 0.094
C -1.433 -1.230 -1.266
N -1.786 -2.155 -1.875
H 3.023 1.035 0.950
H 1.959 -0.249 1.690
H 0.649 2.139 0.316
H 1.068 -2.043 -0.331
H 2.150 -0.740 -1.031
H -2.135 0.389 1.151
H -1.824 1.702 -0.004
H -3.028 0.467 -0.386

Product (Å), at 0.20 eV:
C 2.059 0.163 0.861
C 0.741 0.916 0.808
C 0.194 0.013 -0.021
C 1.401 -0.877 -0.107
N -1.045 -0.100 -0.634
C -2.075 0.882 -0.329
C -1.353 -1.212 -1.302
N -1.623 -2.173 -1.898
H 2.916 0.682 0.437
H 2.327 -0.248 1.833
H 0.393 1.827 1.267
H 1.276 -1.877 0.304
H 1.860 -0.942 -1.092
H -2.369 0.814 0.719
H -1.684 1.878 -0.527
H -2.936 0.700 -0.962

Bond lengths, start to saddle to product (Å; atoms in order): C1-C4 3.05, 2.16, 1.57


OC1=NC(=S)NC(Cl)C1 → O=C1CC(Cl)NC(=S)N1 ([1,3] hydrogen shift)

Reactant (Å):
O 2.351 0.411 -0.880
C 1.080 0.352 -0.486
N 0.482 1.422 -0.125
C -0.858 1.345 0.252
S -1.738 2.693 0.541
N -1.429 0.095 0.345
C -0.660 -1.089 0.430
Cl 0.009 -1.352 2.112
C 0.490 -1.016 -0.548
H 2.611 1.341 -0.826
H -2.343 0.100 0.768
H -1.291 -1.952 0.255
H 1.247 -1.764 -0.332
H 0.113 -1.182 -1.560

Transition state (Å), 1.40 eV above it:
O 2.366 0.508 -0.898
C 1.185 0.197 -0.552
N 0.573 1.308 -0.180
C -0.738 1.363 0.228
S -1.525 2.749 0.583
N -1.359 0.127 0.280
C -0.631 -1.087 0.410
Cl 0.032 -1.307 2.096
C 0.531 -1.132 -0.570
H 1.816 1.655 -0.543
H -2.262 0.168 0.725
H -1.304 -1.924 0.271
H 1.235 -1.920 -0.325
H 0.147 -1.299 -1.579

Product (Å), at -0.72 eV:
O 2.503 0.211 -0.907
C 1.346 0.136 -0.577
N 0.634 1.261 -0.192
C -0.684 1.321 0.192
S -1.439 2.745 0.500
N -1.314 0.111 0.280
C -0.586 -1.103 0.408
Cl 0.099 -1.301 2.081
C 0.542 -1.138 -0.597
H 1.121 2.144 -0.229
H -2.218 0.171 0.718
H -1.263 -1.941 0.286
H 1.212 -1.973 -0.419
H 0.112 -1.237 -1.597

Bond lengths, start to saddle to product (Å; atoms in order): O1-H10 0.97, 1.32, 2.47; N3-H10 2.24, 1.34, 1.01